Lowest calculated barriers found (electronic energies, gas phase; reactants and products apart; machine-learned potential)

reaction, barrier, reaction energy (kcal/mol)
C=CCC(C)C[SiH3]>>CC1CCC[SiH2]C1,54.1 ± 0.5,-27.7 ± 0.5
C=CCC(C)C[SiH3]>>C=CC.C=CC[SiH3],59.8 ± 0.5,23.1 ± 0.5
C=CCC(C)C[SiH3]>>C[C@H]1C[C@H](C[SiH3])C1,73.3 ± 2.1,2.6 ± 0.5
C=CCC(C)C[SiH3]>>C[C@@H]1C[C@H](C)[C@H]1[SiH3],96.3 ± 0.5,1.1 ± 0.5
CN(OO)C1(C)OCCO1>>C[NH+](O[O-])C1(C)OCCO1,37.2 ± 0.7,34.1 ± 0.7
CN(OO)C1(C)OCCO1>>C=NC1(C)OCCO1.OO,52.2 ± 0.8,-8.7 ± 0.7
C#C/C=C(\C)O.NC#CC(=O)O>>C=C=CC(C)(O)C(=C=N)C(=O)O,32.3 ± 0.8,-36.8 ± 0.8
C=C=C(Cl)/C(=C/Br)CC>>C=C1C(Cl)=C(CC)C1Br,28.7 ± 0.6,-11.5 ± 0.6
C=C=C(Cl)/C(=C/Br)CC>>C#C/C(Cl)=C(/CC)CBr,49.3 ± 0.6,-0.6 ± 0.6
C=COC(C#CN)(C=C)OC>>C=C=O.C=CC(=C=CN)OC,41.3 ± 0.8,-1.8 ± 0.8
C=COC(C#CN)(C=C)OC>>C=CO[C@@]1(OC)C(=C=N)[C@H]1C,46.5 ± 0.8,0.9 ± 0.8
C=COC(C#CN)(C=C)OC>>C=COC(=C=CN)C=C.C=O,48.2 ± 0.8,6.1 ± 0.8
C=COC(C#CN)(C=C)OC>>C=CO/C(C#CN)=C\C.C=O,54.1 ± 0.8,8.3 ± 0.8
C=COC(C#CN)(C=C)OC>>C=COC(=C=C=N)C=C.CO,61.0 ± 0.8,10.6 ± 0.8
C=COC(C#CN)(C=C)OC>>C=COC(C=C)(C=C=N)OC,78.0 ± 0.8,-14.7 ± 0.8
C=COC(=C)C(C)([SiH3])S>>C=CO/C(C)=C(\C)S[SiH3],38.2 ± 0.6,-17.4 ± 0.6
C=COC(=C)C(C)([SiH3])S>>C=C1O[C@@H](C)S[C@@]1(C)[SiH3],47.0 ± 0.6,-20.7 ± 0.6
C=COC(=C)C(C)([SiH3])S>>C=C1OCCSC1(C)[SiH3],60.1 ± 2.1,-16.3 ± 0.6
C=COC(=C)C(C)([SiH3])S>>C#CC(C)([SiH3])S.CC=O,61.8 ± 0.6,22.5 ± 0.6
C=COC(=C)C(C)([SiH3])S>>C=COC=C.CC([SiH3])=S,85.7 ± 0.6,25.9 ± 0.6
C=COC(=C)C(C)([SiH3])S>>C#C.C=C(O)C(C)([SiH3])S,86.8 ± 0.6,32.3 ± 0.6